Calculated reactions, lowest barriers found (electronic energies, gas phase; reactants and products apart; closed-shell steps only; machine-learned potential)

Reactant: F[C@]12CN(CN[C@@H]1Cl)O2
Product: Cl.FC12C=NCN(C1)O2
Barrier: 26 ± 1 kcal/mol
Reaction energy: +15 ± 1 kcal/mol

Reactant: F[C@]12CN(CN[C@@H]1Cl)O2
Product: C=NCNC(Cl)C(=O)F
Barrier: 38 ± 2 kcal/mol
Reaction energy: -45 ± 1 kcal/mol

Reactant: CO[C@](C)(C=S)C[C@@H](S)CCl
Product: C/C(=C/S)CC(S)CCl.C=O
Barrier: 41 ± 1 kcal/mol
Reaction energy: +8 ± 1 kcal/mol

Reactant: CO[C@](C)(C=S)C[C@@H](S)CCl
Product: C=S.CO/C(C)=C/C(S)CCl
Barrier: 63 ± 2 kcal/mol
Reaction energy: +24 ± 1 kcal/mol

Reactant: CO[C@](C)(C=S)C[C@@H](S)CCl
Product: C/C(C=S)=C\C(S)CCl.CO
Barrier: 66 ± 1 kcal/mol
Reaction energy: +13 ± 1 kcal/mol

Reactant: CO[C@](C)(C=S)C[C@@H](S)CCl
Product: COC(C)(C)C=S.S=CCCl
Barrier: 82 ± 1 kcal/mol
Reaction energy: +23 ± 1 kcal/mol

Reactant: CO[C@](C)(C=S)C[C@@H](S)CCl
Product: CCl.COC(C)(C=S)CC=S
Barrier: 86 ± 1 kcal/mol
Reaction energy: +24 ± 1 kcal/mol

Reactant: C=CC(=O)C(O)CCl
Product: C=C[C@]1(O)O[C@H]1CCl
Barrier: 54 ± 1 kcal/mol
Reaction energy: +20 ± 1 kcal/mol

Reactant: C=CC(=O)C(O)CCl
Product: CC=C=O.O=CCCl
Barrier: 60 ± 1 kcal/mol
Reaction energy: +22 ± 1 kcal/mol

Reactant: C=CC(=O)C(O)CCl
Product: C=CC(=O)C(=C)O.Cl
Barrier: 61 ± 1 kcal/mol
Reaction energy: +10 ± 1 kcal/mol

Reactant: C=CC(=O)C(O)CCl
Product: C/C=C(/O)C(=O)CCl
Barrier: 61 ± 1 kcal/mol
Reaction energy: -2 ± 1 kcal/mol

Reactant: C=CC(=O)C(O)CCl
Product: O=C1CCOC1CCl
Barrier: 63 ± 1 kcal/mol
Reaction energy: -7 ± 1 kcal/mol

Reactant: C=CC(=O)C(O)CCl
Product: C=CC(=O)/C=C/Cl.O
Barrier: 70 ± 1 kcal/mol
Reaction energy: +14 ± 1 kcal/mol

Reactant: C=CC(=O)C(O)CCl
Product: C=C/C(O)=C(\O)CCl
Barrier: 73 ± 1 kcal/mol
Reaction energy: +7 ± 1 kcal/mol

Reactant: C=CC(=O)C(O)CCl
Product: C=C.O=CCCl.[C-]#[O+]
Barrier: 73 ± 1 kcal/mol
Reaction energy: +25 ± 1 kcal/mol

Reactant: C=C(CC)/C(O)=N/CBr
Product: Br.C=NC(=O)C(=C)CC
Barrier: 16 ± 1 kcal/mol
Reaction energy: +16 ± 1 kcal/mol

Reactant: CSP12=CC1(C)N2.SC/C=C1/CO1
Product: CSP12=NC1(C)C2C(CS)C1CO1
Barrier: 41 ± 1 kcal/mol
Reaction energy: -35 ± 1 kcal/mol

Reactant: CCSBr.N#CC#CNS
Product: N=C=C=C(CCSBr)NS
Barrier: 83 ± 1 kcal/mol
Reaction energy: -12 ± 1 kcal/mol